Lowest calculated barriers found (gas phase, no zero-point energy; products apart; closed-shell steps only; from a machine-learned potential)

CCCC(CC)C(C)=N

| product | reaction energy (kcal/mol) | barrier (kcal/mol) | kind |
|---|---|---|---|
| C=C(N)C(CC)CCC | 3.7 ± 0.6 | 66.8 ± 0.6 | [1,3] hydrogen shift |
| CC[C@H]1CCC[C@@]1(C)N | -9.2 ± 0.6 | 88.3 ± 0.6 |  |
| C.CCCC(C#N)CC | 2.0 ± 0.6 | 98.2 ± 0.6 | loss of methane |
| CC#N.CCCCCC | 5.2 ± 0.6 | 103.7 ± 0.6 |  |

* * *

C#CCC=C=CPO

| product | reaction energy (kcal/mol) | barrier (kcal/mol) | kind |
|---|---|---|---|
| C#CC/C=C/C=P/O | -19.4 ± 0.6 | 36.8 ± 0.6 | [1,3] hydrogen shift |
| C#CCC=C=C.O=P | 28.2 ± 0.6 | 63.2 ± 0.6 |  |

* * *

COC(=O)C1(Cl)CC1

| product | reaction energy (kcal/mol) | barrier (kcal/mol) | kind |
|---|---|---|---|
| C=C(CCl)C(=O)OC | -8.3 ± 0.6 | 58.8 ± 2.1 |  |
| COC1=C(Cl)CCO1 | 14.7 ± 0.6 | 60.5 ± 2.1 | [1,3] shift of a group |
| COC(=O)C1=CC1.Cl | 43.9 ± 0.6 | 82.2 ± 0.6 | loss of hydrogen chloride |
| C=C/C(Cl)=C(\O)OC | 19.2 ± 0.6 | 82.3 ± 0.6 |  |